Computed activation energies (electronic energies, gas phase; closed-shell steps only)

CN1NCOCC1F

| product | barrier (kcal/mol) | kind |
|---|---|---|
| C=NN(C)C(F)CO | 65.6 ± 0.6 |  |
| C=NC(F)COCN | 77.2 ± 0.6 |  |
| C[NH+]1N[CH-]OCC1F | 77.8 ± 0.6 | hydrogen shift |

* * *

CC1=NCC/C1=C\Br

| product | barrier (kcal/mol) | kind |
|---|---|---|
| C[C-]1[NH+]=CC/C1=C\Br | 72.3 ± 0.6 | [1,2] hydrogen shift |
| C=C1NCC/C1=C\Br | 72.4 ± 0.6 | [1,3] hydrogen shift |
| CC1=C(CBr)CC=N1 | 79.6 ± 0.6 | [1,5] hydrogen shift |
| CC1=NCCC(Br)=C1 | 92.9 ± 0.6 |  |
| C=C=NCC/C=C\Br | 102.8 ± 0.6 |  |

* * *

CC#C[C@]12C[C@H]1C2

| product | barrier (kcal/mol) | kind |
|---|---|---|
| C=CC(=C)C#CC | 41.0 ± 0.3 |  |
| C=C=C=C1CCC1 | 73.5 ± 0.3 |  |
| CC=C=C1C=CC1 | 86.2 ± 0.3 |  |

* * *

CO/N=C1\C=NCC=N1

| product | barrier (kcal/mol) | kind |
|---|---|---|
| CONc1cnccn1 | 64.1 ± 0.6 | [1,5] hydrogen shift |
| C.O=NC1=C=NCC=N1 | 81.8 ± 2.1 | loss of methane |